Computed reactions and their energies (electronic energies, gas phase; reactants and products apart; closed-shell steps only; ±0.6 kcal/mol)

C=C=C(C)SC(=C)C

| product | reaction energy (kcal/mol) | kind |
|---|---|---|
| CC#CCCC(C)=S | -5.3 | [3,3] sigmatropic shift |

COC/C(P)=C1/CC(N)S1

| product | reaction energy (kcal/mol) | kind |
|---|---|---|
| COC/C(P)=C(\S)CC=N | +4.4 |  |
| COC/C(P)=C1/C=CS1.N | +23.3 | loss of ammonia |
| COC/C(P)=C/CC(N)=S | -10.3 |  |

CCNC(=O)C(C)CF

| product | reaction energy (kcal/mol) | kind |
|---|---|---|
| CC/N=C(/O)C(C)CF | +15.1 | [1,3] hydrogen shift |
| C=C.CC(CF)C(=N)O | +34.5 | loss of ethylene |
| CCN/C(O)=C(/C)CF | +26.0 | [1,3] hydrogen shift |
| CC(=C=O)CF.CCN | +44.5 |  |
| CCCF.CCN=C=O | +18.9 |  |
| CCNC(=O)CC(C)F | -3.1 |  |

C1=NOC[SiH2]1.CC(O)P(C)N

| product | reaction energy (kcal/mol) | kind |
|---|---|---|
| C=NOC[SiH2]NP(C)C(C)O | -22.5 |  |
| CCP(C)N.O[SiH]1C=NOC1 | -42.8 |  |
| C[C@@H](O)P(C)N[C@H]1NOC[SiH2]1 | -2.1 | addition |

C=C=C(C)C(C)NCN

| product | reaction energy (kcal/mol) | kind |
|---|---|---|
| C=C=C(C)C(C)N=C.N | +12.2 | loss of ammonia |
| C=C[C@@]1(C)C[C@H]1NCN | -2.0 |  |
| C=CNCN.CC#CC | +18.3 |  |
| C=C=C(C)C=C.NCN | +16.2 |  |
| CC1=C(CN)CNC1C | -28.2 |  |

C=NC(C)(CC)OCPN

| product | reaction energy (kcal/mol) | kind |
|---|---|---|
| C=NC(C)(O)CC.C=PN | +7.1 |  |
| C/N=C(/C)OCPN.C=C | +20.0 | loss of ethylene |
| C=N/C(C)=C/C.NPCO | +19.2 |  |